Computed reactions, easiest found (gas phase, electronic energies; relative to the pair in contact; products in contact; machine-learned potential, ±0.03 eV)

reactant: [OH-].[SiH3]c1ccccn1
product: O.[SiH3]c1c[c-]ccn1
barrier: 0.13 eV
reaction energy: 0.02 eV

reactant: [OH-].[SiH3]c1ccccn1
product: O.[SiH3]C1=CC=C=C[N-]1
barrier: 0.17 eV
reaction energy: 0.06 eV

reactant: [OH-].[SiH3]c1ccccn1
product: O.[SiH3]C1=C=CC=C[N-]1
barrier: 0.22 eV
reaction energy: 0.09 eV

reactant: [OH-].[SiH3]c1ccccn1
product: O.[SiH3]c1ccc[c-]n1
barrier: 0.44 eV
reaction energy: 0.37 eV


reactant: O=[N+]([O-])c1ccccn1.[OH-]
product: O.[O-][N+]([O-])=C1C=C=CC=N1
barrier: 0.06 eV
reaction energy: -0.12 eV

reactant: O=[N+]([O-])c1ccccn1.[OH-]
product: O.O=[N+]([O-])C1=CC=C=C[N-]1
barrier: 0.09 eV
reaction energy: -0.08 eV


reactant: Nc1ccc(-c2ccccn2)cc1.[OH-]
product: Nc1ccc(C2=CC=C=C[N-]2)cc1.O
barrier: 0.16 eV
reaction energy: 0.06 eV


reactant: C[Si](C)(C)c1ccccn1.[OH-]
product: C[Si](C)(C)C1=C=CC=C[N-]1.O
barrier: 0.34 eV
reaction energy: 0.30 eV

reactant: C[Si](C)(C)c1ccccn1.[OH-]
product: C[Si](C)(C)c1ccc[c-]n1.O
barrier: 0.74 eV
reaction energy: 0.61 eV